Easiest reactions found, calculated (gas phase, electronic energies; products apart; closed-shell steps only; from a machine-learned potential)

Start: COC(O)(CO)CC(F)(F)F
  CO.O=C(CO)CC(F)(F)F   barrier 45 ± 1 kcal/mol   energy change +10 ± 1 kcal/mol  (loss of methanol)
  COC(O)(C=C(F)F)CO.F   barrier 70 ± 1 kcal/mol   energy change +32 ± 1 kcal/mol  (loss of hydrogen fluoride)
  CO.O/C=C(/O)CC(F)(F)F   barrier 72 ± 1 kcal/mol   energy change +21 ± 1 kcal/mol  (loss of methanol)
  CO/C(=C/O)CC(F)(F)F.O   barrier 72 ± 1 kcal/mol   energy change +17 ± 1 kcal/mol  (loss of water)
  CO.COC(=O)CC(F)(F)F   barrier 84 ± 1 kcal/mol   energy change 0 ± 1 kcal/mol  (loss of methanol)


Start: COC(O)(Cc1ccc(Cl)cc1)N(C)C
  CN(C)C(=O)Cc1ccc(Cl)cc1.CO   barrier 36 ± 1 kcal/mol   energy change -1 ± 1 kcal/mol  (loss of methanol)


Start: COC(O)(Br)Cc1ccncc1
  Br.COC(=O)Cc1ccncc1   barrier 12 ± 1 kcal/mol   energy change -3 ± 1 kcal/mol  (loss of hydrogen bromide)
  Br.CO/C(O)=C/c1ccncc1   barrier 22 ± 1 kcal/mol   energy change +17 ± 1 kcal/mol  (loss of hydrogen bromide)
  CO.O=C(Br)Cc1ccncc1   barrier 43 ± 1 kcal/mol   energy change +9 ± 1 kcal/mol  (loss of methanol)
  C=C1C=CN=CC1.COC(=O)Br   barrier 57 ± 1 kcal/mol   energy change +34 ± 1 kcal/mol
  CO[C@]1(Br)C[C@]2(C=CN=CC2)O1   barrier 68 ± 1 kcal/mol   energy change +37 ± 1 kcal/mol
  COC(=O)Br.Cc1ccncc1   barrier 85 ± 1 kcal/mol   energy change +2 ± 1 kcal/mol


Start: C=C(C)C(O)(CN(C)C)OC
  COC1(CN(C)C)OC1(C)C   barrier 70 ± 1 kcal/mol   energy change +8 ± 1 kcal/mol
  C=C(C)C(=O)OC.CN(C)C   barrier 71 ± 1 kcal/mol   energy change -4 ± 1 kcal/mol
  C=C(C)C(=O)CN(C)C.CO   barrier 72 ± 1 kcal/mol   energy change +10 ± 1 kcal/mol  (loss of methanol)


Start: COC(C)(O)C(C)(C)C
  CC(=O)C(C)(C)C.CO   barrier 43 ± 1 kcal/mol   energy change +10 ± 1 kcal/mol  (loss of methanol)
  C=C(OC)C(C)(C)C.O   barrier 62 ± 1 kcal/mol   energy change +16 ± 1 kcal/mol  (loss of water)
  C.COC(=O)C(C)(C)C   barrier 77 ± 1 kcal/mol   energy change -6 ± 1 kcal/mol  (loss of methane)
  CC(C)C.COC(C)=O   barrier 81 ± 1 kcal/mol   energy change -3 ± 1 kcal/mol
  C=O.CC(O)C(C)(C)C   barrier 92 ± 2 kcal/mol   energy change +19 ± 1 kcal/mol  (loss of formaldehyde)


Start: COC(O)(CCC(C)=O)c1ccncc1
  COC(=O)CCC(C)=O.c1ccncc1   barrier 83 ± 1 kcal/mol   energy change +1 ± 1 kcal/mol


Start: COC(O)(COc1ccccc1)S(C)(=O)=O
  C=O.CS(=O)(O)=C(O)COc1ccccc1   barrier 96 ± 1 kcal/mol   energy change +64 ± 1 kcal/mol  (loss of formaldehyde)


Start: COCCC(O)(OC)C1CCC1
  CO.COCCC(=O)C1CCC1   barrier 47 ± 1 kcal/mol   energy change +13 ± 1 kcal/mol  (loss of methanol)
  CCOC.COC(=O)C1CCC1   barrier 85 ± 1 kcal/mol   energy change -1 ± 1 kcal/mol
  CCCC(CCOC)C(=O)OC   barrier 85 ± 1 kcal/mol   energy change -28 ± 1 kcal/mol